Lowest calculated barriers found (gas phase, no zero-point energy; reactants and products apart; machine-learned potential, ±0.6 kcal/mol)

product, reaction energy, barrier (kcal/mol)

**O=C=NC1CON=C1S**
O=C=NC1CONC1=S	-1	38
O=C1NC(C2=NS2)CO1	-11	50
O=C1NC2CON=C2S1	-10	51
OC1=NC2CON=C2S1	+3	55
N=C=O.Sc1ccon1	-5	63
O=C/N=C/CON=C=S	+34	64
C/C(N=C=O)=C(/S)N=O	+11	76
O=C=NCCON=C=S	+15	80

**C#[N+][O-].COC=N**
COC1NC=NO1	-39	18
C#N.C[O+]([O-])C=N	+62	69

**C=C(OCSN)N(S)NC#N**
N=C=NC/C(=N/S)OCSN	-33	18
N=C=NC/C(=N\S)OCSN	-35	24